Computed activation energies (electronic energies, gas phase; relative to separate molecules; closed-shell steps only)

product, barrier (kcal/mol)

**C=CN(C)C.COC(=O)C[SiH3]**
CO/C(=C/[SiH3])OC(C)N(C)C	29 ± 1
CO/C(=C/[SiH3])OCCN(C)C	58 ± 1

---

**CC(=O)Nc1ccc(C(=O)OO)o1**
C/C(O)=N\c1ccc(C(=O)OO)o1	44 ± 1

---

**N#C[C@@]12C[C@@H]1S2**
C=C(C#N)C=S	31 ± 2
N#CC1=C(S)C1	53 ± 1
N#CC1CC1=S	55 ± 1
N#C[C@H]1[C@H]2S[C@@H]12	74 ± 1

---

**C/C=C(/C)N(C)C(C)F**
C=CF.CC/C(C)=N/C	59 ± 1
[CH2-]/[N+](=C(/C)CC)C(C)F	61 ± 1
C/C=C(/C)F.C/C=N/C	89 ± 1

---

**N#CCOC(=O)CC1CCC1**
C=C.C=CCC(=O)OCC#N	69 ± 2
C1=CCC1.C=C(O)OCC#N	74 ± 1
C=C(CC)CC(=O)OCC#N	81 ± 2
C=C=NOC(=O)CC1CCC1	82 ± 1
N=C1CO/C(=C/C2CCC2)O1	86 ± 1

---

**SC1N=CCS1**
[S-]C1[NH+]=CCS1	37 ± 1
S=C/N=C\CS	41 ± 1
S.c1cscn1	45 ± 1
SC1CSC=N1	51 ± 2
S=CC/N=C/S	59 ± 1
S=CC/N=C\S	60 ± 1
C1CN2SC2S1	65 ± 2

---

**CN.COC(=O)C[N+](=O)[O-]**
C=[NH2+].COC(=O)CN([O-])O	44 ± 2

---

**O=CCOC(=O)COc1ccccc1**
O=C(COc1ccccc1)O/C=C\O	49 ± 1
C=C=O.O=C(O)COc1ccccc1	92 ± 1

---

**CC1N=C([SiH3])CON1**
C=C([SiH3])/N=C/C.N=O	45 ± 1
C=C([SiH3])NC(C)N=O	53 ± 1
CC(=N)/N=C(/[SiH3])CO	60 ± 2
C=CNOCC(=N)[SiH3]	69 ± 1
CNC1N=C([SiH3])CO1	75 ± 1

---

**C=CC(=C)[C@@H](C)[C@H]1CO1**
C[C@H](C1=CCC1)[C@H]1CO1	45 ± 1
C=C/C(=C\C)CCC=O	53 ± 1
C=CC(=C)/C(C)=C\CO	61 ± 1
C=CC(=C)C(C)C(C)=O	62 ± 2
C=CC(=C)C(C)CC=O	62 ± 2

---

**BrC1=C=CCSN1**
C#CC(=N)Br.C=S	31 ± 1
Br.C1=C=NSCC=1	49 ± 1
BrC1=CCSN[C]1	51 ± 1
BrC1C#CNSC1	54 ± 1
Br[S+]1C[CH-]C#CN1	58 ± 2
BrC1=NSCC=C1	62 ± 1

---

**CC(=O)OCCCO.O**
CC(O)(O)OCCCO	44 ± 1
CC(=O)O.OCCCO	45 ± 1
C.O=C(O)OCCCO	86 ± 1